Calculated barriers (gas phase, electronic energies; closed-shell steps only; machine-learned potential, ±3 kJ/mol)

{"reactant": "CC(N)(C=C=C/C=C\\O)ON", "reactions_kj_mol": [{"product": "C/C(N)=C/C=C\\C=C/O.N=O", "barrier": 162}, {"product": "CC(=N)C=C=C/C=C\\O.NO", "barrier": 222}]}
{"reactant": "C/C=C1\\C\\C1=N\\SC", "reactions_kj_mol": [{"product": "C/C=C\\C=C=NSC", "barrier": 322}]}
{"reactant": "CN1CCOP(CO)C1", "reactions_kj_mol": [{"product": "C=O.CN1CCOPC1", "barrier": 312, "type": "loss of formaldehyde"}, {"product": "C=P1(O)CN(C)CCO1", "barrier": 319, "type": "[1,2] shift of a group"}, {"product": "C=P1(CO)OCCN1C", "barrier": 333, "type": "[1,2] shift of a group"}, {"product": "C=CN(C)CP(O)CO", "barrier": 342}, {"product": "CN(CC=O)CPCO", "barrier": 371}]}